Computed reactions, easiest found (gas phase, no zero-point energy; products apart; from a machine-learned potential)

reaction, barrier, reaction energy (kcal/mol)
O=C/C=C\C=C\c1ccco1>>O=C=C/C=C\Cc1ccco1  35.2 ± 0.4  6.3 ± 0.4
O=C/C=C\C=C\c1ccco1>>O/C=C\C=C=Cc1ccco1  40.7 ± 0.4  21.2 ± 0.5
O=C/C=C\C=C\c1ccco1>>O=C1CC=CC1c1ccco1  57.9 ± 0.5  -12.2 ± 0.4
C=C=CP1C(C)N1O>>C=C/C=P\C(C)N=O  25.0 ± 0.6  -7.5 ± 0.6
C=C=CP1C(C)N1O>>C=C/C=P/C(C)N=O  46.5 ± 0.6  -8.6 ± 0.6
C=C=CP1C(C)N1O>>C=C=CPC(C)N=O  47.0 ± 2.1  4.2 ± 0.6
C=C=CP1C(C)N1O>>C=C/C=P/N(O)C=C  47.7 ± 0.6  -16.3 ± 0.6
C=C=CP1C(C)N1O>>C=C=CP1N=C1C.O  55.4 ± 0.6  -25.8 ± 0.6